Calculated reaction energies (gas phase, no zero-point energy; products apart; closed-shell steps only; machine-learned potential)

CCOC1=CCN1O

| product | reaction energy (kcal/mol) |
|---|---|
| C=C/C(=N/O)OCC | -22 ± 1 |
| C=C.O=C1CCN1O | -8 ± 1 |


CP(C)SSC#CO

| product | reaction energy (kcal/mol) |
|---|---|
| CP(C)S.O=C=C=S | 18 ± 2 |
| CP(C)C(O)=C=S=S | 8 ± 1 |
| CSP(C)SC#CO | -4 ± 1 |


O=C=NC1C=C1O

| product | reaction energy (kcal/mol) |
|---|---|
| N=C=O.O=C1C=C1 | 3 ± 1 |
| O=C1C=C(O)C=N1 | -36 ± 1 |
| N#CO.OC1=C=C1 | 59 ± 1 |
| O=C=CCN=C=O | -36 ± 1 |
| O=C=NC1CC1=O | -14 ± 1 |


CC1(CO)CC=NCO1

| product | reaction energy (kcal/mol) |
|---|---|
| C=CN=C.CC(=O)CO | 27 ± 1 |
| C/C(=C\C=N/CO)CO | 18 ± 1 |
| C/C(=C/C=N\CO)CO | 19 ± 1 |
| C=O.CC1CC=NCO1 | 23 ± 1 |


C=C(N)NS[C@H]1O[C@]1(C)Cl

| product | reaction energy (kcal/mol) |
|---|---|
| C=C([NH3+])[N-]S[C@H]1O[C@]1(C)Cl | 35 ± 1 |
| C=C([NH-])[NH2+]S[C@H]1O[C@]1(C)Cl | 50 ± 1 |


CCC/C(CO)=C(\C)ON

| product | reaction energy (kcal/mol) |
|---|---|
| CCC[C@]1([C@H](C)ON)CO1 | 10 ± 1 |
| CC/C=C(\CO)C(C)=O.N | -40 ± 1 |